Isomers by computed energy, kcal/mol (electronic energies, gas phase; best shapes found; ±0.5 kcal/mol)

isomer,energy
C#CC#CC(C)(C)Br,0.0
C#CC(Br)=C=C(C)C,4.2
C=C(C)C1=C(Br)C1=C,8.6

isomer,energy
C[C@@]1(CO)CCC[C@H](O)C1,0.0
CC(C)(CO)CCCC=O,12.8
CCCC(C)(CO)CC=O,13.4